Easiest reactions found, calculated (gas phase, electronic energies; relative to separate molecules; ±4 kJ/mol)

Start: O=C1C=C(C(F)F)C(=O)N1.O=[O+][O-]

| product | barrier (kJ/mol) | reaction energy (kJ/mol) |
|---|---|---|
| O=C1NC(=O)[C@@]2(C(F)F)OOO[C@@H]12 | 17 | -213 |